Computed reactions and their energies (gas phase, no zero-point energy; reactants and products apart; closed-shell steps only; machine-learned potential, ±2 kJ/mol)

O[C@]12NOC[C@H]1[C@@H]2[SiH3]
  O=C1NOCC1C[SiH3]   energy change -136 kJ/mol
  N=C(O)[C@@H]([SiH3])[C@@H]1CO1   energy change -171 kJ/mol
  NOC[C@@H]1C(=O)[C@H]1[SiH3]   energy change 50 kJ/mol
  OC1=CC([SiH3])CON1   energy change -63 kJ/mol
  O=C1NOCCC1[SiH3]   energy change -145 kJ/mol
  OC1=NOCC1C[SiH3]   energy change -121 kJ/mol

CONC(C)(C)SC(C)C
  COC(C)(C)NSC(C)C   energy change -118 kJ/mol

C/C=C(/C)OCCN
  CCC1(C)NCCO1   energy change -66 kJ/mol
  C/C=C(/C)O.C=CN   energy change 35 kJ/mol
  CC[C@]1(C)OC[C@H]1N   energy change -5 kJ/mol

BrSOC1=CC1.N#CC1C[SiH2]1
  N#CC(C[SiH2]OC1=CC1)SBr   energy change -313 kJ/mol
  C=C(OSBr)[C@H]1[SiH2]C[C@@H]1C#N   energy change -324 kJ/mol
  BrSOC1(N=C=C2C[SiH2]2)CC1   energy change -107 kJ/mol  (addition)
  BrSOC1=C[C@H]1/N=C/[C@@H]1C[SiH2]1   energy change -27 kJ/mol  (addition)